Loss of hydrogen sulfide: 12 computed examples (gas phase, electronic energies; products apart; closed-shell steps only; ±3 kJ/mol)

(barrier, reaction energy; kJ/mol)
- CC/C(N)=C(/S)CC → CC=C=C(N)CC.S: 337, 153
- CC[C@@H]([C@@H](C)S)C(C)(C)N → C/C=C(/CC)C(C)(C)N.S: 280, 86
- CC[C@@H]([C@@H](C)S)C(C)(C)N → C=CC(CC)C(C)(C)N.S: 286, 75
- C[C@]1(C=O)C[C@@](C)(S)O1 → C=C1CC(C)(C=O)O1.S: 234, 92
- C/C=C(/C(N)=O)C(S)S → C=C/C(=C\S)C(N)=O.S: 228, 71
- C=CSC(C)(S)CC → C=CSC(=C)CC.S: 237, 84
- CSC(C)(C)S → C=C(C)SC.S: 241, 81
- C=C(S)[C@@H](C)[C@@H](C)Cl → C=C=C(C)C(C)Cl.S: 354, 134
- C#C[C@@]12C[C@@H]1[C@H](C)[C@]2(O)S → C#C[C@@]12C[C@@H]1[C@H](C)C2=O.S: 189, 36
- CC1(S)CCSSN1 → CC1=NSSCC1.S: 200, 51
- C/C=C(/C(N)=O)C(S)S → C/C=C(\C=S)C(N)=O.S: 170, 60
- C=C=NC[C@@H](C)[C@H](C)S → C=C=NCC(C)C=C.S: 298, 93